Calculated reaction energies (electronic energies, gas phase; products apart; closed-shell steps only; machine-learned potential)

Reactant: C=C1COCC1(C)O
Product: C=C1COCC1=C.O
Reaction energy: 14.7 ± 0.3 kcal/mol

Reactant: C=C1COCC1(C)O
Product: C=C1COC=C1C.O
Reaction energy: 4.6 ± 0.3 kcal/mol

Reactant: C=C1COCC1(C)O
Product: C=C(C)C(C)(O)C=O
Reaction energy: -4.6 ± 0.3 kcal/mol

Reactant: C=C1COCC1(C)O
Product: C=C1CO[C@H](O)[C@@H]1C
Reaction energy: -7.2 ± 0.3 kcal/mol

Reactant: C=C1COCC1(C)O
Product: C=C(COC)C(C)=O
Reaction energy: 2.9 ± 0.3 kcal/mol

Reactant: O=NC1=C(Cl)OSCC1
Product: O=[N+]=C(CC[S-])C(=O)Cl
Reaction energy: 7.9 ± 2.1 kcal/mol

Reactant: O=NC1=C(Cl)OSCC1
Product: ClC12ON=C1CCSO2
Reaction energy: 1.0 ± 0.6 kcal/mol

Reactant: O=NC1=C(Cl)OSCC1
Product: C=C(N=O)C(=O)Cl.C=S
Reaction energy: 19.8 ± 0.6 kcal/mol

Reactant: C=C1C(=O)COC1N
Product: C=C(C=N)C(=O)CO
Reaction energy: 8.2 ± 0.6 kcal/mol

Reactant: C=C1C(=O)COC1N
Product: NCC1=COCC1=O
Reaction energy: -3.5 ± 0.6 kcal/mol

Reactant: C=C1C(=O)COC1N
Product: C=C=C(O)COC=N
Reaction energy: 29.9 ± 0.6 kcal/mol

Reactant: C=C1C(=O)COC1N
Product: C[C@]12N[C@H]1OCC2=O
Reaction energy: 13.0 ± 0.6 kcal/mol

Reactant: C=C1C(=O)COC1N
Product: C=C1[C@H]2N[C@]1(O)CO2
Reaction energy: 35.2 ± 0.6 kcal/mol

Reactant: C=C1C(=O)COC1N
Product: C=CC(=O)COC=N
Reaction energy: 9.5 ± 0.6 kcal/mol

Reactant: CCC(Cl)P(C)C
Product: C/C=C\P(C)C.Cl
Reaction energy: 19.4 ± 0.5 kcal/mol

Reactant: CCC(Cl)P(C)C
Product: C/C=C/P(C)C.Cl
Reaction energy: 17.8 ± 0.5 kcal/mol

Reactant: CCC(Cl)P(C)C
Product: CCC(C)P(C)Cl
Reaction energy: -14.1 ± 0.5 kcal/mol

Reactant: CCC(Cl)P(C)C
Product: CCC1CP1C.Cl
Reaction energy: 20.6 ± 0.5 kcal/mol

Reactant: CCC(Cl)P(C)C
Product: CC(CCl)P(C)C
Reaction energy: 1.4 ± 0.5 kcal/mol

Reactant: CCC(Cl)P(C)C
Product: C.CP1CCC1Cl
Reaction energy: 21.4 ± 0.5 kcal/mol